Computed reactions, easiest found (gas phase, no zero-point energy; reactants and products apart; closed-shell steps only; from a machine-learned potential)

**C/C(Cl)=C1\NNP1**
- C/C(Cl)=C(\[NH-])[PH]#[NH+]: barrier 36.2 ± 2.1 kcal/mol, energy change 15.8 ± 2.1 kcal/mol  (ring opening)
- C/C(Cl)=C1\N[PH]1=N: barrier 37.6 ± 2.1 kcal/mol, energy change -5.4 ± 0.5 kcal/mol  ([1,2] shift of a group)
- CC(Cl)=C=P.N=N: barrier 54.7 ± 2.1 kcal/mol, energy change 31.6 ± 0.5 kcal/mol  (retro-[2+2] cycloaddition)
- C/C(Cl)=C1\[NH2+]N[P-]1: barrier 57.7 ± 0.6 kcal/mol, energy change 36.3 ± 0.5 kcal/mol  (hydrogen shift)
- CC#CNNPCl: barrier 60.1 ± 0.5 kcal/mol, energy change -3.7 ± 0.5 kcal/mol

**CC(O)(S)CC1CC1**
- CC(=S)CC1CC1.O: barrier 41.1 ± 0.6 kcal/mol, energy change 12.3 ± 0.6 kcal/mol  (loss of water)
- CC(=O)CC1CC1.S: barrier 46.5 ± 0.6 kcal/mol, energy change 9.5 ± 0.6 kcal/mol  (loss of hydrogen sulfide)
- CC(O)=S.CC1CC1: barrier 72.9 ± 0.6 kcal/mol, energy change 8.5 ± 0.6 kcal/mol
- C.O=C(S)CC1CC1: barrier 87.4 ± 0.6 kcal/mol, energy change 4.5 ± 0.6 kcal/mol  (loss of methane)
- CC(=O)S.CC1CC1: barrier 87.6 ± 0.6 kcal/mol, energy change 6.6 ± 0.6 kcal/mol
- C.OC(=S)CC1CC1: barrier 90.3 ± 2.1 kcal/mol, energy change 6.2 ± 0.6 kcal/mol  (loss of methane)

**C=C(O)[C@H](OC)[C@H](C)SCC**
- C=O.CCSC(C)/C=C(/C)O: barrier 54.1 ± 0.8 kcal/mol, energy change 9.1 ± 0.8 kcal/mol  (loss of formaldehyde)
- C=CSCC.CO/C=C(/C)O: barrier 59.5 ± 0.8 kcal/mol, energy change 23.7 ± 0.8 kcal/mol
- CCS[C@@H](C)[C@@H](OC)C(C)=O: barrier 61.5 ± 0.8 kcal/mol, energy change -8.1 ± 0.8 kcal/mol  ([1,3] hydrogen shift)
- C=C=C(OC)C(C)SCC.O: barrier 91.4 ± 0.8 kcal/mol, energy change 29.0 ± 0.8 kcal/mol  (loss of water)

**C=CCONC.O=C(CO)CBr**
- C=CCON(C)C(O)(CO)CBr: barrier 29.7 ± 0.8 kcal/mol, energy change -14.0 ± 0.8 kcal/mol  (addition)
- CNO/C=C/CC(O)(CO)CBr: barrier 35.1 ± 0.8 kcal/mol, energy change -20.6 ± 0.8 kcal/mol  (addition)
- CNOCCCOCC(=O)CBr: barrier 56.0 ± 0.8 kcal/mol, energy change -13.4 ± 0.8 kcal/mol  (addition)

**C[C@H]1CN=C(C#CCl)[C@H]1F**
- CC1C=NC(C#CCl)=C1.F: barrier 66.1 ± 0.7 kcal/mol, energy change 8.6 ± 0.7 kcal/mol  (loss of hydrogen fluoride)
- C[C@H]1C=NC(=C=CCl)[C@H]1F: barrier 81.1 ± 0.7 kcal/mol, energy change -5.7 ± 0.7 kcal/mol  ([1,5] hydrogen shift)

**C[C@H]1C[C@@H](O)OC1=S**
- CC(CC=O)C(=O)S: barrier 43.4 ± 0.6 kcal/mol, energy change 2.6 ± 0.6 kcal/mol
- CC(CC=O)C(O)=S: barrier 50.7 ± 0.6 kcal/mol, energy change 5.5 ± 0.6 kcal/mol
- CC1=C(S)OC(O)C1: barrier 61.2 ± 0.6 kcal/mol, energy change 11.8 ± 0.6 kcal/mol
- CC1C=COC1=S.O: barrier 74.3 ± 0.6 kcal/mol, energy change 19.9 ± 0.6 kcal/mol  (loss of water)
- CC(=C=S)CC(O)O: barrier 80.2 ± 0.6 kcal/mol, energy change 23.3 ± 0.6 kcal/mol